Isomers by computed energy, kcal/mol (gas phase, electronic energies; best shapes found; machine-learned potential, ±0.6 kcal/mol)

| isomer | energy |
|---|---|
| CCC1CNC=N1 | 0.0 |
| CCC1CN=CN1 | 0.2 |
| C=C(CC)/N=C\N | 8.5 |
| CCCCN=C=N | 9.9 |
| C/C=C\CNC=N | 13.6 |
| C/C=C\C/N=C\N | 14.9 |
| CCC1CN1C=N | 26.4 |

---

| isomer | energy |
|---|---|
| CCOC1(C(C)=C=S)CO1 | 0.0 |
| CCOC(C#CSC)C=O | 2.8 |
| CCOC1=C=C(SC)OC1 | 10.3 |
| CCOC1(C#CSC)CO1 | 17.4 |
| C=[S+]/[C-]=C/C1(OCC)CO1 | 51.9 |

---

| isomer | energy |
|---|---|
| [S-]C1=N[NH+]=CCCC1 | 0.0 |
| C1CC2=NNC(C1)S2 | 10.0 |
| SC1CCCC#[N+][N-]1 | 33.0 |

---

| isomer | energy |
|---|---|
| O=C1C=C(S)CS1 | 0.0 |
| O=C1CC(=S)CS1 | 4.8 |
| O=C1CC(S)=CS1 | 5.5 |
| OC1=CC(=S)CS1 | 10.3 |
| C=C1OC(=S)CS1 | 22.0 |
| O=C=CC(=S)CS | 25.4 |
| O=CCC(=S)C=S | 32.8 |

---

| isomer | energy |
|---|---|
| CC1=[N+](N)C([S-])=CCO1 | 0.0 |
| C[C@]12OC[C@H]1C(=S)N2N | 4.4 |
| CC1=C(/C(S)=N/N)CO1 | 9.3 |

---

| isomer | energy |
|---|---|
| CC(=O)C(=O)S | 0.0 |
| CC1(O)SC1=O | 16.9 |
| CC1(O)OC1=S | 27.9 |

---

| isomer | energy |
|---|---|
| COC1CNSC1 | 0.0 |
| CO/C(=C/S)CN | 4.9 |
| COC(C=S)CN | 8.1 |

---

| isomer | energy |
|---|---|
| CS/C(C=S)=C/N=N | 0.0 |
| CSC(=C=NN)C=S | 5.2 |
| C[SH+]C(=C=N[NH-])C=S | 42.1 |

---

| isomer | energy |
|---|---|
| C[C@H](C(F)=S)[C@H](Cl)C#N | 0.0 |
| CC1=C(F)SN2[C@H](Cl)[C@@H]12 | 30.4 |
| C[C@H](C(F)=S)[C@H]1N=C1Cl | 35.8 |
| CC(/C=N\[C]Cl)C(F)=S | 46.8 |
| C/C=C(/F)SC1(Cl)C=N1 | 47.8 |
| C/C=C(/F)SN1C=C1Cl | 89.3 |

---

| isomer | energy |
|---|---|
| C[S+](C)CC(=O)C=[N+]([O-])[O-] | 0.0 |
| C[S+](C)/C=C([O-])/C=[N+](\[O-])O | 2.1 |
| [CH2-][S+](C)CC(=O)C[N+](=O)[O-] | 16.5 |